Lowest calculated barriers found (gas phase, no zero-point energy; products apart; closed-shell steps only; from a machine-learned potential)

# C#CC1=C(C)OC(O)(F)O1

| product | barrier (kcal/mol) | reaction energy (kcal/mol) |
|---|---|---|
| C#Cc1oc(=O)oc1C.F | 29.6 ± 0.7 | -4.1 ± 0.7 |
| C#C/C(OC(=O)F)=C(\C)O | 39.7 ± 0.7 | -2.5 ± 0.7 |
| C#CC(=O)C(C)OC(=O)F | 47.5 ± 0.7 | -7.7 ± 0.7 |
| C=C=C1OC(O)(F)OC1=C | 51.9 ± 0.7 | +2.5 ± 0.7 |
| C#C[C@@]12C[C@@H]1O[C@@](O)(F)O2 | 77.7 ± 0.8 | +19.9 ± 0.7 |
| C#C[C@@]12C[C@@H]1O[C@](O)(F)O2 | 79.3 ± 2.1 | +19.5 ± 0.7 |

# [BH3-]OC(=[OH+])CBr

| product | barrier (kcal/mol) | reaction energy (kcal/mol) |
|---|---|---|
| BOC(O)CBr | 20.3 ± 0.4 | -21.6 ± 0.4 |

# CC1(CN)CO1

| product | barrier (kcal/mol) | reaction energy (kcal/mol) |
|---|---|---|
| CC(C=O)CN | 58.7 ± 2.0 | -18.4 ± 0.4 |
| C/C(=C\N)CO | 60.9 ± 0.4 | -12.5 ± 0.4 |
| C=C(CN)CO | 61.0 ± 0.4 | -7.8 ± 0.4 |
| C/C(=C/N)CO | 63.2 ± 0.4 | -10.9 ± 0.4 |
| CC(=O)CCN | 63.7 ± 2.0 | -25.1 ± 0.4 |

# CCC(=O)C(C)(O)OC

| product | barrier (kcal/mol) | reaction energy (kcal/mol) |
|---|---|---|
| CCC(=O)C(C)=O.CO | 46.9 ± 0.4 | +13.7 ± 0.4 |
| CC[C@@]1(O)O[C@]1(C)OC | 47.8 ± 0.4 | +16.9 ± 0.4 |
| C=O.CC/C(O)=C(\C)O | 58.7 ± 0.4 | +27.5 ± 0.4 |
| CC.COC(C)=O.[C-]#[O+] | 73.5 ± 0.4 | +2.4 ± 0.4 |
| C/C=C(\O)C(C)(O)OC | 76.8 ± 0.4 | +10.0 ± 0.4 |
| C.CCC(=O)C(=O)OC | 86.2 ± 0.4 | +1.8 ± 0.4 |
| CC[C@@]1(O)CO[C@@]1(C)O | 89.7 ± 0.4 | +9.5 ± 0.4 |

# CCC(C)(Cl)P(N)N

| product | barrier (kcal/mol) | reaction energy (kcal/mol) |
|---|---|---|
| CCC(C)(N)P(N)Cl | 45.7 ± 0.6 | -5.8 ± 0.6 |
| C/C=C(\C)P(N)N.Cl | 52.5 ± 0.6 | +21.7 ± 0.6 |
| CCC(C)Cl.N=PN | 78.9 ± 0.6 | +19.2 ± 0.6 |

# CCC/N=C/CN

| product | barrier (kcal/mol) | reaction energy (kcal/mol) |
|---|---|---|
| CCCNC1CN1 | 61.8 ± 0.5 | +17.2 ± 0.5 |
| CCCN/C=C/N | 66.5 ± 0.5 | +4.4 ± 0.5 |
| CCC/N=[C-]/C[NH3+] | 67.0 ± 0.5 | +66.5 ± 0.5 |